Easiest reactions found, calculated (gas phase, electronic energies; products apart; closed-shell steps only; machine-learned potential)

Reactions of CCC(C)(O)SS
  CCC(C)=O.SS   barrier 47.1 ± 0.5 kcal/mol; ΔE = 12.9 ± 0.5 kcal/mol
  C/C=C(/C)O.SS   barrier 53.2 ± 0.5 kcal/mol; ΔE = 23.5 ± 0.5 kcal/mol
  C=C(O)CC.SS   barrier 56.2 ± 0.5 kcal/mol; ΔE = 24.6 ± 0.5 kcal/mol
  CCC(C)(S)SO   barrier 63.2 ± 0.5 kcal/mol; ΔE = 15.6 ± 0.5 kcal/mol
  C=C(CC)SS.O   barrier 73.4 ± 0.5 kcal/mol; ΔE = 17.0 ± 0.5 kcal/mol  (loss of water)
  C.CCC(=O)SS   barrier 86.6 ± 0.5 kcal/mol; ΔE = 5.4 ± 0.5 kcal/mol  (loss of methane)
  CC.CC(=O)SS   barrier 87.4 ± 0.5 kcal/mol; ΔE = 8.1 ± 0.5 kcal/mol  (loss of ethane)
Reactions of CC(=O)N([N+]#N)[B-](F)(F)F
  Cc1onn[n+]1[B-](F)(F)F   barrier 12.5 ± 0.7 kcal/mol; ΔE = 7.2 ± 0.7 kcal/mol  (ring closure (ring of 5))
  CN(C#[O+])[B-](F)(F)F.N#N   barrier 30.1 ± 0.7 kcal/mol; ΔE = -50.1 ± 0.7 kcal/mol  (loss of nitrogen)
  CC(=O)N(F)B(F)F.N#N   barrier 43.1 ± 2.1 kcal/mol; ΔE = 11.6 ± 0.7 kcal/mol  (loss of nitrogen)
Reactions of NOC#CC(N)(Cl)Br
  NOC(Cl)=C=C(N)Br   barrier 17.7 ± 0.6 kcal/mol; ΔE = -15.1 ± 0.6 kcal/mol  ([1,3] shift of a group)
  NO[C]/C(Cl)=C(\N)Br   barrier 31.7 ± 0.6 kcal/mol; ΔE = -2.5 ± 0.6 kcal/mol  ([1,2] shift of a group)
Reactions of C=CC1(SC(=O)CO)C=CC1
  C=C/C=C(\C=C)SC(=O)CO   barrier 32.5 ± 0.8 kcal/mol; ΔE = -12.8 ± 0.8 kcal/mol  (ring opening)
  C=CC1=CC(OC(=S)CO)C1   barrier 37.3 ± 0.8 kcal/mol; ΔE = 3.2 ± 0.8 kcal/mol  ([3,3] sigmatropic shift)
  OCC(=S)OC/C=C1\C=CC1   barrier 40.9 ± 0.8 kcal/mol; ΔE = 9.3 ± 0.8 kcal/mol  ([3,3] sigmatropic shift)
  C[C@@H]1O/C(=C\O)S[C@]12C=CC2   barrier 46.0 ± 0.8 kcal/mol; ΔE = 1.9 ± 0.8 kcal/mol
  C=CC1(S)C=CC1.C=O.[C-]#[O+]   barrier 54.2 ± 0.8 kcal/mol; ΔE = 31.0 ± 0.8 kcal/mol
  C=C[C@]12C[C@H](C1)OCC(=O)S2   barrier 63.9 ± 0.8 kcal/mol; ΔE = -6.6 ± 0.8 kcal/mol
  C=CC1=CC=C1.OCC(O)=S   barrier 65.1 ± 0.8 kcal/mol; ΔE = 56.6 ± 0.8 kcal/mol
Reactions of CCCC1(CN)CS1
  CCC/C(=C/S)CN   barrier 54.1 ± 2.1 kcal/mol; ΔE = 4.6 ± 0.6 kcal/mol
  CC/C=C(\CN)CS   barrier 56.5 ± 0.6 kcal/mol; ΔE = 5.3 ± 0.6 kcal/mol
  CC/C=C(/CN)CS   barrier 59.9 ± 0.6 kcal/mol; ΔE = 4.7 ± 0.6 kcal/mol
  CCCCC(=S)CN   barrier 72.3 ± 2.1 kcal/mol; ΔE = 0.8 ± 0.6 kcal/mol
  C=N.CCCC1CS1   barrier 93.8 ± 0.6 kcal/mol; ΔE = 24.8 ± 0.6 kcal/mol
Reactions of CNOC(C)(N)OCN
  C=C(N)OCN.CNO   barrier 52.9 ± 0.7 kcal/mol; ΔE = 21.6 ± 0.6 kcal/mol
  C=N.CNOC(C)(N)O   barrier 54.2 ± 0.6 kcal/mol; ΔE = 14.9 ± 0.6 kcal/mol
  C=N.CC(N)(O)OCN   barrier 80.0 ± 0.6 kcal/mol; ΔE = -16.1 ± 0.6 kcal/mol